Calculated relative energies of isomers, kcal/mol (gas phase, no zero-point energy; best shapes found)

isomer,energy
C=CC(=C=C=S)C(=O)Cl,0.0
O=C=C1CC=C1C(=S)Cl,2.4 ± 0.6
O=C(Cl)C1=C(C=S)C=C1,20.8 ± 2.1
O=C(Cl)[C@@]12C[C@@H]1C2=C=S,23.5 ± 0.6

isomer,energy
C1CPC2=C(C1)[SiH2]CC2,0.0
C#CC1CC[SiH2]CCP1,38.2 ± 0.6
C=C1P(CC)C12CC[SiH2]2,43.9 ± 0.6
CCPC1=C=C[SiH2]CC1,45.0 ± 0.6
C#CC1(PCC)CC[SiH2]1,51.7 ± 0.6
C#C/C(CC[SiH3])=P/CC,57.6 ± 0.6

isomer,energy
CN(CCl)C(=O)N(S)CO,0.0
CN(CO)/C(Cl)=[N+](\[S-])CO,29.9 ± 0.7
C=[N+](C)C([O-])(Cl)N(S)CO,39.6 ± 0.7
CN1COC1(Cl)N(S)CO,41.7 ± 0.7

isomer,energy
NCC(=O)SCCCCl,0.0
OC1(SCCCCl)CN1,30.1 ± 0.6
[CH2-]/[NH+]=C(\O)SCCCCl,51.0 ± 0.6

isomer,energy
Br[C@@H]1CCN[C@]12CCOC2,0.0
C=N[C@@]1([C@@H](C)Br)CCOC1,13.9 ± 0.7
C=C[C@@](CO)(N=C)[C@@H](C)Br,25.0 ± 0.7

isomer,energy
C/C=N/BNC,0.0
C/C=[NH+]/[BH-]=N/C,34.6 ± 0.5
BN(C)/N=C\C,44.2 ± 0.5
CCN1BN1C,60.9 ± 0.4

isomer,energy
CC(O)(Cl)C(=N)Cl,0.0
CC(Cl)/C(Cl)=N/O,32.1 ± 0.5
CC(Cl)/C(Cl)=[NH+]/[O-],47.0 ± 0.5
C/C(Cl)=C(/Cl)NO,48.8 ± 0.5

isomer,energy
CCC1=CC[SiH](Cl)CC1,0.0
Cl[SiH]1CCC2(CC1)CC2,6.6 ± 0.6
C=C(/C=C\[SiH](C)Cl)CC,15.7 ± 0.6
CC[C@]12CC[Si@@]1(Cl)CC2,18.0 ± 0.6
C=C/C(=C\C[SiH2]Cl)CC,24.9 ± 0.6

isomer,energy
C=C1CCC[Si]1(O)OC,0.0
C=C1CCC[SiH](OC)O1,8.6 ± 0.6
C=C[C@@H]1CC[Si@@H](OC)O1,16.5 ± 0.6
C=C[C@@H]1CC[Si@H](OC)O1,17.4 ± 0.6
C=C=CCC[SiH](O)OC,32.4 ± 0.6

isomer,energy
O=COCNCC(=O)C(O)S,0.0
O[C@H](S)[C@]1(O)CN2CO[C@@H]2O1,20.1 ± 0.8
O=C(CN1CO[C@@H]1O)[C@H](O)S,24.2 ± 0.8